Calculated reactions, lowest barriers found (gas phase, electronic energies; products apart; closed-shell steps only; ±2 kJ/mol)

{
  "reactant": "C[C@]1(CN)[SiH2][C@@]1(O)CN",
  "reactions_kj_mol": [
    {
      "product": "CC1(C(=O)CN)C[NH2+][SiH-]1.[H][H]",
      "barrier": 174,
      "reaction_energy": 26,
      "type": "loss of hydrogen"
    },
    {
      "product": "C[C@]1(CN)[SiH-][C@@]1([OH2+])CN",
      "barrier": 259,
      "reaction_energy": 214,
      "type": "[1,3] hydrogen shift"
    },
    {
      "product": "CC1(CN)[SiH2]/C1=C\\N.O",
      "barrier": 321,
      "reaction_energy": 37,
      "type": "loss of water"
    }
  ]
}

{
  "reactant": "C=CC(C#CC)N=C",
  "reactions_kj_mol": [
    {
      "product": "C#N.CC#C/C=C/C",
      "barrier": 175,
      "reaction_energy": -19,
      "type": "loss of hydrogen cyanide"
    },
    {
      "product": "CC#CC1=NCCC1",
      "barrier": 263,
      "reaction_energy": -117
    },
    {
      "product": "C=CC1=NCC(C)=C1",
      "barrier": 264,
      "reaction_energy": -194
    },
    {
      "product": "C=C=C1C(C=C)N1C",
      "barrier": 278,
      "reaction_energy": 95
    },
    {
      "product": "C#C.CC#C/C=N\\C",
      "barrier": 286,
      "reaction_energy": 144,
      "type": "loss of acetylene"
    },
    {
      "product": "C=NC1C=CC(C)=C1",
      "barrier": 336,
      "reaction_energy": -132
    }
  ]
}

{
  "reactant": "CN[C@H](C)[C@@](C)(OC)[C@@H](C)S",
  "reactions_kj_mol": [
    {
      "product": "CC=S.CN[C@H](C)[C@@H](C)OC",
      "barrier": 305,
      "reaction_energy": 76
    },
    {
      "product": "CO/C(C)=C(/C)S.C[CH-][NH2+]C",
      "barrier": 347,
      "reaction_energy": 338
    },
    {
      "product": "C/C=N\\C.CO[C@@H](C)[C@@H](C)S",
      "barrier": 425,
      "reaction_energy": 63
    },
    {
      "product": "C=C(OC)C(C)NC.CCS",
      "barrier": 457,
      "reaction_energy": 69
    },
    {
      "product": "C.CNC(C)/C(OC)=C(/C)S",
      "barrier": 462,
      "reaction_energy": 65,
      "type": "loss of methane"
    }
  ]
}

{
  "reactant": "C=C(O)C(=O)C(C)Cl",
  "reactions_kj_mol": [
    {
      "product": "C[C@H](Cl)[C@@]1(O)CC1=O",
      "barrier": 178,
      "reaction_energy": 132
    },
    {
      "product": "C[C@H](Cl)[C@]1(O)CC1=O",
      "barrier": 183,
      "reaction_energy": 129
    },
    {
      "product": "CC(=O)C(=O)C(C)Cl",
      "barrier": 284,
      "reaction_energy": -20,
      "type": "[1,3] hydrogen shift"
    },
    {
      "product": "C=C=O.CCCl.[C-]#[O+]",
      "barrier": 293,
      "reaction_energy": 98
    },
    {
      "product": "C=C(O)/C(O)=C(/C)Cl",
      "barrier": 315,
      "reaction_energy": 59,
      "type": "[1,3] hydrogen shift"
    },
    {
      "product": "C=CCl.CC(O)=C=O",
      "barrier": 336,
      "reaction_energy": 197
    },
    {
      "product": "C=C(O)C(=O)CCCl",
      "barrier": 340,
      "reaction_energy": -5
    }
  ]
}